[R]C#N with methaniminium (addition): computed barriers for 5 substituents R (gas phase, electronic energies; relative to the pair in contact; lowest routes found; machine-learned potential, ±0.6 kcal/mol)

R = 2-thienyl: C=[NH2+].N#Cc1cccs1 → NCN=C=C1C=CC=[S+]1

R,barrier / kcal/mol,reaction energy / kcal/mol
dimethylamino,1,-1
4-aminophenyl,1,-2
4-methylphenyl,3,+2
cyclobutyl,4,+3
2-thienyl,4,+3